Calculated start, saddle point and product (gas phase, no zero-point energy; ±0.3 kcal/mol)

CC(C)[C@@H](C)[C@H](C)O → C=CC(C)C(C)C.O (loss of water)

24
reactant, positions in Å
C -0.423 2.333 0.617
C 0.233 0.956 0.549
C 0.587 0.498 1.962
C -0.673 -0.044 -0.189
C -0.957 0.398 -1.623
C -0.131 -1.474 -0.151
C 1.193 -1.658 -0.871
O -1.141 -2.299 -0.734
H -1.383 2.271 1.134
H 0.209 3.029 1.169
H -0.598 2.755 -0.371
H 1.161 1.056 -0.024
H 1.108 1.291 2.499
H 1.230 -0.381 1.969
H -0.319 0.257 2.523
H -1.624 -0.082 0.352
H -1.444 -0.400 -2.178
H -0.036 0.668 -2.141
H -1.612 1.267 -1.642
H -0.009 -1.767 0.895
H 1.975 -1.045 -0.422
H 1.099 -1.393 -1.923
H 1.515 -2.699 -0.811
H -0.839 -3.208 -0.700

24
transition state, 68.7 kcal/mol above the reactant
C -0.420 2.302 0.899
C 0.276 0.955 0.735
C 0.528 0.340 2.109
C -0.543 0.018 -0.181
C -0.767 0.620 -1.564
C 0.156 -1.312 -0.244
C 1.234 -1.586 -1.123
O -1.075 -2.342 -1.312
H -1.420 2.166 1.316
H 0.142 2.936 1.582
H -0.518 2.834 -0.045
H 1.242 1.119 0.248
H 1.034 1.055 2.757
H 1.151 -0.551 2.055
H -0.416 0.071 2.587
H -1.514 -0.142 0.295
H -1.214 -0.116 -2.227
H 0.171 0.963 -2.002
H -1.436 1.474 -1.503
H 0.055 -1.929 0.639
H 1.585 -0.793 -1.768
H 0.158 -2.258 -1.664
H 1.974 -2.305 -0.800
H -1.265 -3.192 -0.897

24
product, 10.8 kcal/mol relative to the reactant
C -0.431 2.350 0.950
C 0.409 1.079 0.864
C 0.597 0.505 2.265
C -0.216 0.055 -0.110
C -0.403 0.635 -1.506
C 0.583 -1.221 -0.120
C 1.273 -1.715 -1.151
O -1.969 -2.489 -1.785
H -1.450 2.111 1.261
H -0.009 3.031 1.689
H -0.480 2.879 0.002
H 1.395 1.340 0.463
H 0.976 1.272 2.940
H 1.301 -0.325 2.283
H -0.356 0.153 2.665
H -1.206 -0.196 0.293
H -0.792 -0.116 -2.192
H 0.542 1.009 -1.903
H -1.112 1.458 -1.493
H 0.596 -1.779 0.810
H 1.306 -1.221 -2.111
H -1.066 -2.434 -1.457
H 1.831 -2.635 -1.051
H -2.198 -3.417 -1.718

Bond lengths, start to saddle to product (Å; atoms in order): C6–O8 1.43, 1.93, 3.30; C7–H22 1.09, 1.38, 2.47; O8–H22 2.69, 1.29, 0.96